Calculated reactions, lowest barriers found (gas phase, electronic energies; products apart; closed-shell steps only; from a machine-learned potential)

# C=C/C(O)=C(/C=N/O)CC
→ C=CC(=O)/C(=C\NO)CC: energy change 29 ± 3 kJ/mol; Ea = 49 ± 3 kJ/mol  ([1,5] hydrogen shift)
→ C\C=C(O)/C(/C=N/O)=C/C: energy change 29 ± 3 kJ/mol; Ea = 175 ± 3 kJ/mol  ([1,5] hydrogen shift)
→ C=C/C(O)=C(/C#N)CC.O: energy change -118 ± 3 kJ/mol; Ea = 263 ± 3 kJ/mol  (loss of water)
→ C/C=C(O)/C(/C=N/O)=C/C: energy change 31 ± 3 kJ/mol; Ea = 326 ± 3 kJ/mol  ([1,5] hydrogen shift)
→ C=C.C=C/C(O)=C/C=N/O: energy change 104 ± 3 kJ/mol; Ea = 363 ± 9 kJ/mol  (loss of ethylene)

# N#CC[C@H]1N[C@@H]1c1ccc(N)cc1
→ N#CCC/N=C/c1ccc(N)cc1: energy change -63 ± 4 kJ/mol; Ea = 294 ± 4 kJ/mol

# C/N=C\N/C(=N\C)NC
→ C/N=C/NC.C=NC=N: energy change 98 ± 3 kJ/mol; Ea = 270 ± 3 kJ/mol

# CN[C@]1(NO)N[C@]1(C)O
→ C/N=C(\NO)C(C)(N)O: energy change -83 ± 3 kJ/mol; Ea = 151 ± 3 kJ/mol
→ C=C(O)C(N)(NC)NO: energy change -32 ± 3 kJ/mol; Ea = 261 ± 3 kJ/mol

# CS[C@H]1N[C@@H]1C(C)C
→ CS/C=[NH+]/[CH-]C(C)C: energy change 80 ± 2 kJ/mol; Ea = 192 ± 2 kJ/mol  (ring opening)
→ CS[C]C(N)C(C)C: energy change 134 ± 2 kJ/mol; Ea = 231 ± 2 kJ/mol
→ CSC(N)C=C(C)C: energy change -43 ± 2 kJ/mol; Ea = 307 ± 2 kJ/mol

# CC(=O)[C@H]1N[C@@H]1[N+](=O)[O-]
→ CC(=O)/C=[NH+]/C=[N+]([O-])[O-]: energy change 13 ± 3 kJ/mol; Ea = 157 ± 3 kJ/mol  (ring opening)
→ CC(=O)C1C=N1.O=NO: energy change 105 ± 3 kJ/mol; Ea = 181 ± 3 kJ/mol
→ CC(=O)C(C=N)ON=O: energy change -40 ± 3 kJ/mol; Ea = 249 ± 3 kJ/mol
→ CC(=O)[C@H]1N[C@@H]1ON=O: energy change -2 ± 3 kJ/mol; Ea = 268 ± 3 kJ/mol  ([1,2] shift of a group)
→ CC(=O)C1N/C1=[N+](\[O-])O: energy change 133 ± 3 kJ/mol; Ea = 269 ± 3 kJ/mol  ([1,3] hydrogen shift)
→ CC(=O)C(=N)/C=[N+](/[O-])O: energy change -37 ± 3 kJ/mol; Ea = 279 ± 9 kJ/mol
→ CC(=O)C1=CN1.O=NO: energy change 246 ± 3 kJ/mol; Ea = 297 ± 3 kJ/mol
→ C=C([O-])[C@H]1N[C@@H]1[N+](=O)O: energy change 232 ± 9 kJ/mol; Ea = 311 ± 9 kJ/mol  ([1,6] hydrogen shift)